Calculated start, saddle point and product (gas phase, no zero-point energy; machine-learned potential, ±0.7 kcal/mol)

C=C[C@@H](C)[C@](N)(CC)C(=O)F → C/C=C(\N)C(=O)F.C/C=C/C

Reactant (Å):
C 1.08 1.25 2.21
C 1.25 0.46 1.16
C 0.56 0.67 -0.16
C 1.59 1.14 -1.20
C -0.23 -0.58 -0.63
N -1.00 -0.23 -1.81
C -1.20 -1.06 0.46
C -2.22 -0.01 0.89
C 0.77 -1.71 -0.87
O 1.20 -2.49 -0.09
F 1.20 -1.75 -2.15
H 0.40 2.10 2.18
H 1.62 1.08 3.13
H 1.94 -0.38 1.22
H -0.19 1.45 -0.05
H 2.38 0.41 -1.34
H 1.12 1.33 -2.17
H 2.04 2.07 -0.86
H -1.61 -1.00 -2.07
H -0.39 -0.08 -2.61
H -0.63 -1.41 1.32
H -1.72 -1.94 0.07
H -2.95 -0.46 1.56
H -1.74 0.80 1.43
H -2.74 0.40 0.03

Transition state (Å), 49.1 kcal/mol above it:
C 0.54 0.38 2.19
C 1.52 0.36 1.18
C 1.30 0.98 -0.02
C 2.30 1.03 -1.13
C -0.56 -0.57 -0.73
N -1.10 0.35 -1.64
C -1.21 -0.85 0.51
C -2.57 -0.23 0.74
C 0.49 -1.47 -1.13
O 1.03 -2.32 -0.49
F 0.86 -1.27 -2.44
H -0.10 1.25 2.29
H 0.70 -0.19 3.10
H 2.34 -0.34 1.26
H 0.46 1.67 -0.09
H 2.98 0.18 -1.09
H 1.81 1.04 -2.11
H 2.89 1.95 -1.06
H -2.11 0.33 -1.69
H -0.68 0.30 -2.55
H -0.46 -0.39 1.40
H -1.13 -1.90 0.78
H -2.92 -0.45 1.74
H -2.53 0.85 0.62
H -3.32 -0.62 0.04

Product (Å), at 10.3 kcal/mol:
C 1.04 -0.01 2.22
C 1.89 0.30 1.03
C 1.57 1.16 0.07
C 2.41 1.45 -1.14
C -1.03 -0.84 -0.78
N -1.16 0.16 -1.75
C -1.86 -0.99 0.26
C -3.05 -0.12 0.47
C 0.14 -1.73 -0.88
O 0.49 -2.58 -0.13
F 0.85 -1.48 -2.01
H 0.14 0.60 2.22
H 1.58 0.17 3.15
H 2.83 -0.24 0.94
H 0.62 1.69 0.14
H 3.35 0.90 -1.10
H 1.88 1.16 -2.05
H 2.63 2.51 -1.22
H -2.10 0.49 -1.88
H -0.70 -0.04 -2.62
H 0.74 -1.06 2.21
H -1.62 -1.77 0.97
H -3.59 -0.38 1.37
H -2.76 0.93 0.54
H -3.76 -0.19 -0.37

Bond lengths, start to saddle to product (Å; atoms in order): C3–C5 1.55, 2.52, 3.39; C7–H21 1.09, 1.26, 3.25; C1–H21 3.28, 1.49, 1.09


CC(=O)/N=C(/C)C(O)P → CC1=N[C@](C)(O)O[C@H]1P

Reactant (Å):
C -2.63 0.58 0.28
C -1.43 0.34 1.15
O -1.46 -0.26 2.20
N -0.28 1.01 0.73
C 0.77 0.50 0.25
C 1.96 1.38 -0.03
C 0.95 -0.98 -0.08
O -0.16 -1.78 0.22
P 1.38 -1.17 -1.89
H -2.42 0.25 -0.73
H -3.48 0.03 0.68
H -2.86 1.64 0.25
H 2.88 0.90 0.30
H 1.82 2.33 0.49
H 2.06 1.56 -1.10
H 1.85 -1.31 0.47
H -0.36 -1.70 1.16
H 0.07 -0.92 -2.35
H 1.22 -2.57 -1.89

Transition state (Å), 32.8 kcal/mol above it:
C -2.56 0.45 0.27
C -1.26 0.22 0.95
O -1.24 -0.41 2.10
N -0.21 1.03 0.62
C 0.87 0.54 0.17
C 2.09 1.38 -0.05
C 0.87 -0.95 -0.12
O -0.32 -1.48 0.31
P 1.19 -1.22 -1.96
H -2.41 0.81 -0.74
H -3.12 -0.48 0.28
H -3.11 1.20 0.84
H 2.82 1.13 0.72
H 1.84 2.43 0.03
H 2.54 1.17 -1.01
H 1.74 -1.37 0.40
H -0.61 -1.20 1.59
H -0.10 -0.81 -2.36
H 0.85 -2.59 -1.92

Product (Å), at -6.1 kcal/mol:
C -2.36 0.09 0.11
C -1.09 -0.17 0.86
O -1.43 -0.45 2.18
N -0.16 0.95 0.79
C 0.91 0.56 0.22
C 2.09 1.43 -0.01
C 0.84 -0.88 -0.22
O -0.40 -1.31 0.29
P 1.01 -1.04 -2.08
H -2.14 0.32 -0.93
H -3.00 -0.79 0.17
H -2.88 0.94 0.56
H 2.97 0.99 0.46
H 1.92 2.41 0.40
H 2.31 1.51 -1.08
H 1.65 -1.46 0.21
H -0.61 -0.53 2.68
H -0.20 -0.39 -2.39
H 0.45 -2.34 -2.14

Changing bonds at start, saddle and product (Å; atoms numbered as listed): O8–H17 0.97, 1.34, 2.52; C2–O8 2.64, 2.04, 1.44; O3–H17 2.09, 1.14, 0.96